Calculated reaction energies (gas phase, no zero-point energy; relative to separate molecules)

C=CCC1=CC(=O)C=CC1=O.O=[O+][O-]
1. C=CC[C@@]12OOO[C@@H]1C(=O)C=CC2=O; reaction energy -1.90 ± 0.03 eV
2. O=C1C=CC(=O)C(CC2COOO2)=C1; reaction energy -2.46 ± 0.03 eV
3. C=CCC1=CC(=O)[C@@H]2OOO[C@@H]2C1=O; reaction energy -1.85 ± 0.03 eV

* * *

O=C1C=CC(=O)C(c2ccncc2)=C1.O=[O+][O-]
1. O=C1C=CC(=O)[C@@]2(c3ccncc3)OOO[C@@H]12; reaction energy -1.79 ± 0.05 eV
2. O=C1C=CC(=O)C(c2ccncc2OOO)=C1; reaction energy -1.93 ± 0.05 eV
3. O=C1C=C(c2ccncc2)C(=O)C=C1OOO; reaction energy -2.01 ± 0.05 eV

* * *

COCC1=CC(=O)C=CC1=O.O=[O+][O-]
1. COCC1=CC(=O)[C@@H]2OOO[C@@H]2C1=O; reaction energy -1.85 ± 0.02 eV
2. COCC1=CC(=O)C=C(OOO)C1=O; reaction energy -1.95 ± 0.02 eV